Isomers, calculated energies in kcal/mol (gas phase, electronic energies; best shapes found; ±0.6 kcal/mol)

| isomer | energy |
|---|---|
| CCNC(C)(O)C(C)=S | 0.0 |
| CCC(C)(NO)C(C)=S | 34.4 |
| CC[C@@]1(C)NOS[C@H]1C | 36.3 |
| C=C(S)C(C)(CC)NO | 37.9 |